Computed reactions, easiest found (gas phase, electronic energies; reactants and products apart)

**C=CC(O)(OC)OC(C)=O**
* C=CC(=O)OC.CC(=O)O, activation energy 33 ± 2 kJ/mol, ΔE = -28 ± 2 kJ/mol  (loss of acetic acid)
* C/C=C(\O)OC(C)=O.C=O, activation energy 249 ± 2 kJ/mol, ΔE = +87 ± 2 kJ/mol  (loss of formaldehyde)

---

**CN(C)CC=N.N#CCC(N)O**
* CN(C)C[C@H](N)N=C=C[C@H](N)O, activation energy 142 ± 4 kJ/mol, ΔE = +44 ± 4 kJ/mol  (addition)